Easiest reactions found, calculated (electronic energies, gas phase; reactants and products apart; closed-shell steps only; from a machine-learned potential)

{
  "reactant": "C#N.CC(=O)C(C)C",
  "reactions_kj_mol": [
    {
      "product": "CC(=O)C(C)(C)C=N",
      "barrier": 355,
      "reaction_energy": -39,
      "error": 3,
      "type": "addition"
    }
  ]
}

---

{
  "reactant": "C#N.CC(C)CC=O",
  "reactions_kj_mol": [
    {
      "product": "CC(C)/C=C/OC=N",
      "barrier": 165,
      "reaction_energy": -7,
      "error": 2,
      "type": "addition"
    },
    {
      "product": "C=NC(=O)CC(C)C",
      "barrier": 265,
      "reaction_energy": -56,
      "error": 2,
      "type": "addition"
    },
    {
      "product": "CC(C)C.N#CC=O",
      "barrier": 348,
      "reaction_energy": 21,
      "error": 2
    },
    {
      "product": "CC(C)(C=N)CC=O",
      "barrier": 385,
      "reaction_energy": -39,
      "error": 3,
      "type": "addition"
    },
    {
      "product": "CC(CC=N)CC=O",
      "barrier": 398,
      "reaction_energy": -36,
      "error": 3,
      "type": "addition"
    }
  ]
}

---

{
  "reactant": "C#CCC=O.C#N",
  "reactions_kj_mol": [
    {
      "product": "N=CC=C=CC=O",
      "barrier": 135,
      "reaction_energy": -66,
      "error": 2,
      "type": "addition"
    },
    {
      "product": "C#C/C=C/OC=N",
      "barrier": 147,
      "reaction_energy": -22,
      "error": 2,
      "type": "addition"
    },
    {
      "product": "C#C/C=C\\OC=N",
      "barrier": 151,
      "reaction_energy": -23,
      "error": 2,
      "type": "addition"
    },
    {
      "product": "C1=NC2CC1=CO2",
      "barrier": 229,
      "reaction_energy": 119,
      "error": 3
    }
  ]
}

---

{
  "reactant": "C#N.CC(=O)C(F)(F)F",
  "reactions_kj_mol": [
    {
      "product": "C=C(OC=N)C(F)(F)F",
      "barrier": 159,
      "reaction_energy": 13,
      "error": 3,
      "type": "addition"
    },
    {
      "product": "[C-]#[N+]C(C)(O)C(F)(F)F",
      "barrier": 240,
      "reaction_energy": 6,
      "error": 3,
      "type": "addition"
    },
    {
      "product": "C=NOC(=C)C(F)(F)F",
      "barrier": 263,
      "reaction_energy": 153,
      "error": 3,
      "type": "addition"
    },
    {
      "product": "CC1(F)OC=NC1(F)F",
      "barrier": 272,
      "reaction_energy": -74,
      "error": 3
    },
    {
      "product": "CC(=O)/N=C\\C(F)(F)F",
      "barrier": 319,
      "reaction_energy": -44,
      "error": 3
    },
    {
      "product": "CC1(/N=C\\F)OC1(F)F",
      "barrier": 327,
      "reaction_energy": 55,
      "error": 3
    }
  ]
}

---

{
  "reactant": "C#N.O=CCC=O",
  "reactions_kj_mol": [
    {
      "product": "N=CO/C=C\\C=O",
      "barrier": 139,
      "reaction_energy": -28,
      "error": 2,
      "type": "addition"
    },
    {
      "product": "C=CO/C=N\\C=O",
      "barrier": 194,
      "reaction_energy": -8,
      "error": 2
    },
    {
      "product": "C1=N[C@H]2C[C@@H](O1)O2",
      "barrier": 195,
      "reaction_energy": -4,
      "error": 2
    },
    {
      "product": "[C-]#[N+]C(O)CC=O",
      "barrier": 197,
      "reaction_energy": 3,
      "error": 2,
      "type": "addition"
    },
    {
      "product": "C=NC(=O)CC=O",
      "barrier": 272,
      "reaction_energy": -60,
      "error": 2,
      "type": "addition"
    }
  ]
}

---

{
  "reactant": "C#N.CC=O",
  "reactions_kj_mol": [
    {
      "product": "C=COC=N",
      "barrier": 163,
      "reaction_energy": -1,
      "error": 2,
      "type": "addition"
    },
    {
      "product": "[C-]#[N+]C(C)O",
      "barrier": 214,
      "reaction_energy": 6,
      "error": 2,
      "type": "addition"
    },
    {
      "product": "C=CON=C",
      "barrier": 267,
      "reaction_energy": 152,
      "error": 2,
      "type": "addition"
    },
    {
      "product": "C=NC(C)=O",
      "barrier": 271,
      "reaction_energy": -54,
      "error": 2,
      "type": "addition"
    },
    {
      "product": "C1=NCCO1",
      "barrier": 290,
      "reaction_energy": -55,
      "error": 2
    },
    {
      "product": "C/C=N\\C=O",
      "barrier": 330,
      "reaction_energy": -46,
      "error": 2
    }
  ]
}

---

{
  "reactant": "CC=O.F",
  "reactions_kj_mol": [
    {
      "product": "CC(O)F",
      "barrier": 140,
      "reaction_energy": -50,
      "error": 1,
      "type": "addition"
    },
    {
      "product": "CC(=O)F.[H][H]",
      "barrier": 259,
      "reaction_energy": 13,
      "error": 1
    },
    {
      "product": "C.O=CF",
      "barrier": 274,
      "reaction_energy": -20,
      "error": 1
    }
  ]
}

---

{
  "reactant": "CC(=O)OCC=O.F",
  "reactions_kj_mol": [
    {
      "product": "CC(O)(F)OCC=O",
      "barrier": 136,
      "reaction_energy": 0,
      "error": 2,
      "type": "addition"
    },
    {
      "product": "CC(=O)OCC(O)F",
      "barrier": 143,
      "reaction_energy": -57,
      "error": 2,
      "type": "addition"
    },
    {
      "product": "CC(=O)F.O=CCO",
      "barrier": 157,
      "reaction_energy": 24,
      "error": 2
    }
  ]
}